Calculated barriers for different R in [R]CC(C)=O (loss of bromomethane) (gas phase, no zero-point energy; products apart; closed-shell steps only; lowest routes found; machine-learned potential)

R = bromo: CC(=O)CBr → C=C=O.CBr

R,barrier / eV,reaction energy / eV
cyano,3.85 ± 0.02,1.04 ± 0.02
ethyl,3.90 ± 0.01,1.22 ± 0.01
bromo,3.90 ± 0.02,1.13 ± 0.02
chloromethyl,3.91 ± 0.02,1.19 ± 0.02
isopropyl,3.91 ± 0.01,1.21 ± 0.01
fluoromethyl,3.91 ± 0.02,1.16 ± 0.02
chloro,3.92 ± 0.02,1.13 ± 0.02
methyl,3.94 ± 0.01,1.22 ± 0.01
tert-butyl,3.95 ± 0.01,1.15 ± 0.01
difluoromethyl,3.96 ± 0.02,1.10 ± 0.02
H,3.98 ± 0.01,1.11 ± 0.01
methylthio,4.01 ± 0.02,1.25 ± 0.02
fluoro,4.03 ± 0.02,1.21 ± 0.02
trifluoromethyl,4.03 ± 0.02,1.00 ± 0.02
benzyl,4.04 ± 0.02,1.24 ± 0.02